Isomers, calculated energies in kcal/mol (gas phase, electronic energies; best shapes found; machine-learned potential)

C#C/C(C=C)=C(/[SiH3])Br  0.0
C#CC(=C)/C=C(\[SiH3])Br  2.0 ± 0.6
C#C[C@@]12C[C@@H]1[C@]2([SiH3])Br  24.1 ± 0.6
C=C=C1CC1C(=[SiH2])Br  37.1 ± 0.6

CCC1CCSCC1  0.0
CC[C@@H]1CCS[C@@H]1C  1.1 ± 0.6
CCC(CC)CC=S  19.4 ± 0.6
C=CC(CC)CCS  22.1 ± 0.6

CC(=O)C(Cl)CCCN  0.0
NCCCC(Cl)CC=O  5.8 ± 0.6
NCCC[C@@H](Cl)[C@H]1CO1  27.6 ± 0.6

C=NC(=C=O)C1CCCN1  0.0
C=NC1=C(O)N2CCCC12  5.2 ± 0.7
C[N-]C(=C=O)C1=[NH+]CCC1  19.9 ± 2.1

Fc1ccc(CCCCl)cc1  0.0
FC1=CC=C2CC[C@@H](Cl)[C@@H]2C1  15.8 ± 0.8
FC1=C[C@@H]2C(=CC1)CC[C@H]2Cl  16.8 ± 0.8
F[C@H]1C=C[C@]2(C=C1)C[C@@H]2CCl  40.3 ± 0.8

C=C(CCl)CC[O-]  0.0
C=C([CH-]Cl)CCO  1.3 ± 0.5
C=C([CH-]CO)CCl  6.6 ± 0.5
[CH-]=C(CCl)CCO  15.2 ± 0.5

C=CCC([O-])CC  0.0
C=C[CH-]C(O)CC  7.1 ± 0.3
[CH-]=CCC(O)CC  18.7 ± 0.3
C=[C-]CC(O)CC  19.9 ± 0.3
CCC1C[CH-]CO1  23.6 ± 0.3
C=CCC(O)[CH-]C  28.3 ± 0.3

NC(=O)C(CCl)CCF  0.0
NC(=O)C(Cl)CCCF  0.2 ± 0.6
N=C(O)C(Cl)CCCF  12.8 ± 0.6
N[C@@]1(O)[C@H](Cl)CC[C@@H]1F  14.3 ± 0.6
N/C(O)=C(\Cl)CCCF  23.7 ± 0.6

C=C(C(N)=O)/C(C)=C/CC  0.0
C=C1C(=N)O[C@@H](CC)[C@@H]1C  1.4 ± 0.7
C=C(C(=N)O)/C(C)=C/CC  11.6 ± 0.7
CC/C=C(\C)C1(C)OC1=N  33.2 ± 0.7

C=C1COC/C1=C/N  0.0
C=C(C=C=N)COC  21.7 ± 0.6
C=C(C#CN)COC  35.2 ± 0.6
COCC(C)=C=C=N  35.3 ± 0.6
C=C1COCC1[C]N  35.9 ± 0.6
COCC1=C(C=N)C1  47.8 ± 0.6